Ring closure (ring of 4), calculated (electronic energies, gas phase; closed-shell steps only; from a machine-learned potential, ±0.7 kcal/mol)

(barrier, reaction energy; kcal/mol)
C/C=C/C(P)=C(/F)CC → CC[C@@]1(F)C(P)=C[C@H]1C: 38.1, 7.4
C=CC(O)=C=C(N)C(=C)C → C=C(C)/C(N)=C1/CC=C1O: 37.0, -6.1
C=C(Cl)C(=O)Cl → ClC1=C(Cl)OC1: 60.9, 35.4
C=N/C(CO)=N\N → NN1CN=C1CO: 62.7, 15.5
C=C(SC(=S)CC)C(N)=O → CCC(=S)SC1=C(N)OC1: 57.3, 35.7
C/C=C(C)/C(CC)=C(/C)N → CCC1=C(C)[C@@H](C)[C@@]1(C)N: 43.5, 5.2
C=C(N=C=CCC)C(=O)OC → CC/C=C1\CC(C(=O)OC)=N1: 37.8, -2.4
C=C(C)N=C=C=COC → COC=C=C1CC(C)=N1: 38.2, 3.5
C=NC(OCSC)=C(C)C → CSCOC1=NCC1(C)C: 32.6, -9.8
C=NC(F)=C=C(S)OC → CO/C(S)=C1\CN=C1F: 30.9, -13.8
CC/C(=C/O)C(Cl)=C=O → CCC1=C(Cl)C(=O)C1O: 34.7, -6.0
C=N/C(O)=C(/C)C(C)CC → CC[C@@H](C)[C@@]1(C)CN=C1O: 38.2, -5.2